Computed reactions, easiest found (gas phase, no zero-point energy; reactants and products apart; closed-shell steps only; from a machine-learned potential)

reaction, barrier, reaction energy (eV)
C=COC(=C)C.NC(=O)S -> C=COC(C)COC(N)=S | 1.68 ± 0.03 | -0.44 ± 0.03
C=COC(=C)C.NC(=O)S -> C=COC(C)COC(=N)S | 2.22 ± 0.03 | 0.09 ± 0.03
CNC(F)C1=C(O)CC1=O -> CNC=C1C(=O)CC1=O.F | 0.37 ± 0.03 | -0.10 ± 0.03
CNC(F)C1=C(O)CC1=O -> C=C(O)C(=C=O)C(F)NC | 1.43 ± 0.03 | 0.28 ± 0.03
CNC(F)C1=C(O)CC1=O -> CNC(F)C(=C=O)C(C)=O | 3.32 ± 0.03 | -0.37 ± 0.03
CNC(F)C1=C(O)CC1=O -> CNC(F)C1=C(O)C=C1O | 4.10 ± 0.03 | 2.07 ± 0.03
O=C1CCC2C(O)=C12 -> O=C1C2=C(O)CCC12 | 0.91 ± 0.01 | -0.01 ± 0.02
O=C1CCC2C(O)=C12 -> O=C=C1CCCC1=O | 2.30 ± 0.01 | -2.44 ± 0.01
O=C1CCC2C(O)=C12 -> CCC1C(=O)C1=C=O | 2.68 ± 0.01 | -0.47 ± 0.01
O=C1CCC2C(O)=C12 -> OC1=CCC2C(O)=C12 | 3.30 ± 0.01 | 0.83 ± 0.01
O=C1CCC2C(O)=C12 -> CCC(=O)C1=CC1=O | 3.52 ± 0.01 | -0.43 ± 0.01
CC[C@@H]1C[C@@]1(N)F -> CCC1CC1=N.F | 2.43 ± 0.02 | 1.10 ± 0.02
CC[C@@H]1C[C@@]1(N)F -> CCC1=C(N)C1.F | 2.60 ± 0.02 | 1.61 ± 0.02
CC[C@@H]1C[C@@]1(N)F -> CCC1C=C1N.F | 2.61 ± 0.02 | 1.67 ± 0.02
CC[C@@H]1C[C@@]1(N)F -> CC[C@@H]1[CH-][C@@]1([NH3+])F | 3.49 ± 0.02 | 3.26 ± 0.02
SP1N=COCC1Br -> [S-]P1[NH+]=COCC1Br | 1.21 ± 0.02 | 0.34 ± 0.02
SP1N=COCC1Br -> SC1COC=NP1Br | 1.57 ± 0.03 | -0.28 ± 0.02
SP1N=COCC1Br -> SP(Br)C1COC=N1 | 2.18 ± 0.03 | -0.34 ± 0.02
SP1N=COCC1Br -> S=P/N=C/OCCBr | 2.59 ± 0.02 | 0.15 ± 0.02
SP1N=COCC1Br -> S=P/N=C\OCCBr | 2.61 ± 0.02 | 0.20 ± 0.02
SP1N=COCC1Br -> C=NP(S)C(Br)C=O | 3.63 ± 0.02 | 0.66 ± 0.02
C=C(C)SO.COC(C)CP -> CO[C@@H](C)CPC[C@@H](C)SO | 1.99 ± 0.03 | -1.04 ± 0.03
C=C(C)SO.COC(C)CP -> CO[C@@H](C)[C@@H](P)C[C@@H](C)SO | 3.58 ± 0.03 | -0.84 ± 0.03
C#CNC(O)(CF)NO -> C=C=N.O=C(CF)NO | 1.41 ± 0.03 | -0.54 ± 0.03
C#CNC(O)(CF)NO -> C=C=N.O/N=C(/O)CF | 1.54 ± 0.03 | -0.16 ± 0.03
C#CNC(O)(CF)NO -> C=C=N.O/N=C(\O)CF | 1.57 ± 0.03 | -0.39 ± 0.03
C#CNC(O)(CF)NO -> C#CN/C(CF)=[NH+]\[O-].O | 1.63 ± 0.03 | 1.10 ± 0.03
C#CNC(O)(CF)NO -> C#CN.O=C(CF)NO | 1.88 ± 0.03 | 0.08 ± 0.03
C#CNC(O)(CF)NO -> C#C/N=C(\O)CF.NO | 2.04 ± 0.03 | 0.52 ± 0.03
C#CNC(O)(CF)NO -> C#C/N=C(/CF)NO.O | 2.18 ± 0.03 | 0.41 ± 0.03
C=c1nnc(=C=O)o1.CCC(O)N=O -> CC/C(O)=N/OC1(C)N=NC(=C=O)O1 | 0.88 ± 0.04 | -2.04 ± 0.04
C=c1nnc(=C=O)o1.CCC(O)N=O -> C=c1nn/c(=C(\O)OC(CC)N=O)o1 | 1.19 ± 0.04 | -1.10 ± 0.04
C=c1nnc(=C=O)o1.CCC(O)N=O -> C=C1NN=C(C(=O)OC(CC)N=O)O1 | 2.14 ± 0.04 | -2.11 ± 0.04